Loss of hydrogen chloride: 10 computed examples (gas phase, no zero-point energy; products apart; closed-shell steps only; ±3 kJ/mol)

(reaction energy, barrier; kJ/mol)
- CCC(C)(Cl)O/C(C)=N/N → C=C(CC)O/C(C)=N/N.Cl: 85, 169
- OC[C@@]1(F)CON[C@@]1(F)Cl → Cl.OCC1(F)CON=C1F: 30, 151
- C/C(=N\CC(C)(O)Cl)[SiH2]O → C/C(O)=C\N=C(/C)[SiH2]O.Cl: 68, 175
- CC(N)(N)C(O)CCl → C=C(O)C(C)(N)N.Cl: 69, 269
- C=CC(C)(Cl)C(CC)CC → C=CC(=C)C(CC)CC.Cl: 64, 194
- C[C@@H]1N[C@H](N)[C@@]1(C)Cl → C=C1[C@H](C)N[C@@H]1N.Cl: 101, 245
- CC1(C)C=CNNC1Cl → CC1(C)C=CNN=C1.Cl: 22, 87
- O[C@@]1(Cl)CC[C@H]1S → Cl.OC1=C(S)CC1: 87, 182
- C/C=C/C(C)(Cl)NS → C/C=C/C(C)=N\S.Cl: 37, 93
- O=CC=C=CCl → C#CC=C=O.Cl: 66, 294